Calculated barriers (electronic energies, gas phase; relative to separate molecules; closed-shell steps only)

Start: CCC1=CCOCN1O

| product | barrier (kcal/mol) |
|---|---|
| CCC1=NCOCC1O | 47.2 ± 2.1 |
| CCC1=NCOC=C1.O | 49.4 ± 2.1 |
| CCC12CCOCN1O2 | 67.2 ± 0.6 |

Start: C1C[C@H]2CNO[C@H]2S1

| product | barrier (kcal/mol) |
|---|---|
| S=CC1CCONC1 | 72.3 ± 0.6 |
| C=C[C@H]1CNO[C@H]1S | 81.8 ± 0.6 |

Start: C[C@H]1O[C@@H]1N=N.SPCCCBr

| product | barrier (kcal/mol) |
|---|---|
| C[C@H]1O[C@@H]1NNSPCCCBr | 29.2 ± 2.2 |

Start: CC#CC(O)(O)F

| product | barrier (kcal/mol) |
|---|---|
| CC#CC(=O)O.F | 32.3 ± 0.5 |
| CC#CC(=O)F.O | 44.7 ± 0.5 |
| CC(O)=C=C(O)F | 64.9 ± 0.5 |

Start: CC(=C=S)OO

| product | barrier (kcal/mol) |
|---|---|
| CC(=O)C#[S+].[OH-] | 6.4 ± 2.0 |
| C/C(C=S)=[O+]/[O-] | 34.2 ± 2.0 |

Start: C=CN(C)C(S)(Cl)/C=C/N

| product | barrier (kcal/mol) |
|---|---|
| C=CN(C)/C(S)=C/C(N)Cl | 10.7 ± 0.7 |
| C/C=N\C.N/C=C/C(=S)Cl | 35.7 ± 0.7 |
| C/C=N/C.NC=C=C(S)Cl | 63.9 ± 0.7 |

Start: C#CC1=C(Cl)P(C)C(C)ON1

| product | barrier (kcal/mol) |
|---|---|
| C#C/C(NO)=C(\Cl)P(C)C=C | 73.8 ± 0.8 |

Start: C/C=C\N=C(/CO)OC

| product | barrier (kcal/mol) |
|---|---|
| C=C/C=N\C(CO)OC | 43.4 ± 0.7 |
| CC/C=N\C1(OC)CO1 | 52.8 ± 0.6 |
| CO[C@H]1N=C[C@@H](C)[C@H]1O | 80.5 ± 0.7 |
| C=C(N=C=CC)OC.O | 88.2 ± 0.6 |